Ring opening, calculated (gas phase, no zero-point energy; closed-shell steps only; machine-learned potential)

barrier in kcal/mol
O=C1N=C2C=C2C(=O)O1 → O=C=[N+]=C1C=C1C(=O)[O-]: 5.1 ± 0.7
O=C=C(F)CN1OS1 → O=C=C(F)CN=S=O: 20.3 ± 2.1
COC(C)C1=NC/C1=N/CO → C=NC(=C=NCO)C(C)OC: 39.8 ± 0.8
N#CC1(C(F)=S)PS1 → N#CC(=[PH]=S)C(F)=S: 34.4 ± 2.1
CC[C@H]1N(C)OC[C@]12SN2C → CCC1/C(=[N+](/C)[S-])CON1C: 25.1 ± 0.8
CCC1=C(S)C(Cl)C1 → C=C(CC)/C(S)=C/Cl: 33.4 ± 0.6
C[C@H]1CN=C1[C@H](O)C=O → C=N/C(=C/C)C(O)C=O: 34.1 ± 0.6
O=C(O)C1NCCO1 → O=C(O)/C=[NH+]/CC[O-]: 63.2 ± 2.1
S=C(Cl)C1=C=NC2CN12 → N#C/C(=C(/[S-])Cl)[N+]1=CC1: 23.1 ± 2.1
C1=CCN=C(C2=CCO2)N=1 → C#C/N=C(\N=C)C1=CCO1: 20.5 ± 0.7